Lowest calculated barriers found (gas phase, electronic energies; relative to separate molecules; products apart, ions in contact; from a machine-learned potential)

# C/C(C=S)=C/O.S=C1CBNC1
→ CC1=CSS[C@]2(CBNC2)[C@H]1O: barrier 48 ± 4 kJ/mol   ΔE = -135 ± 4 kJ/mol  ([4+2] cycloaddition)
→ C/C(=C/O)C(S)SC1=CNBC1: barrier 68 ± 4 kJ/mol   ΔE = -40 ± 4 kJ/mol  (addition)
→ CC(C=S)(CO)SC1=CNBC1: barrier 131 ± 4 kJ/mol   ΔE = -41 ± 4 kJ/mol  (addition)
# C[C@H]1[C@@H](O)[C@H]1[SiH3]
→ CC1C=C1.O[SiH3]: barrier 219 ± 2 kJ/mol   ΔE = 74 ± 2 kJ/mol
→ C/C(=C/[SiH3])CO: barrier 262 ± 2 kJ/mol   ΔE = -31 ± 2 kJ/mol
→ CC(C=[SiH2])CO: barrier 265 ± 2 kJ/mol   ΔE = 55 ± 2 kJ/mol
→ CC(C=O)C[SiH3]: barrier 276 ± 2 kJ/mol   ΔE = -73 ± 2 kJ/mol
# CCC1C[S+]1C
→ CC1CC[S+]1C: barrier 140 ± 2 kJ/mol   ΔE = -16 ± 2 kJ/mol
→ CC1C[S+](C)C1: barrier 178 ± 2 kJ/mol   ΔE = -10 ± 2 kJ/mol
→ CC/C(C)=[S+]/C: barrier 225 ± 9 kJ/mol   ΔE = -26 ± 2 kJ/mol
→ C=[S+]C(C)CC: barrier 273 ± 2 kJ/mol   ΔE = 42 ± 2 kJ/mol
→ CCC1C[SH+]C1: barrier 281 ± 2 kJ/mol   ΔE = 30 ± 2 kJ/mol
→ CC.C[S+]1C=C1: barrier 492 ± 2 kJ/mol   ΔE = 213 ± 2 kJ/mol  (loss of ethane)